[R]C=CO with phosphaethene (addition): calculated barriers for 12 substituents R (gas phase, electronic energies; relative to separate molecules; lowest routes found; ±0.02 eV)

R = ethyl: C=P.CC/C=C/O → CCC(C=O)PC

R,barrier relative to R = H / eV,reaction energy / eV
ethyl,-0.06,-1.70
methyl,-0.05,-1.69
carboxymethyl,-0.01,-1.67
H,0.00,-1.70
cyclobutyl,0.01,-1.66
hydroxy,0.03,-1.82
vinyl,0.05,-1.48
4-methoxyphenyl,0.09,-1.58
benzyl,0.12,-1.72
2-thienyl,0.13,-1.50
bromo,0.13,-1.69
isopropyl,0.13,-1.62
(R = H: 0.33 eV)